Ring closure (ring of 4), calculated (gas phase, electronic energies; closed-shell steps only; from a machine-learned potential, ±0.6 kcal/mol)

barrier, reaction energy in kcal/mol
C=C(C)C1=C=CNCC1=C → C=C1CNC=C2CC(C)=C12: 24, -24
C=C(CCC)C(N)=C=N → CCCC1=C(N)C(=N)C1: 29, -12
CC(=O)/[NH+]=C/CC(F)(F)F → CC1=[NH+]C(CC(F)(F)F)O1: 34, +7
C=C(C)/C(=C/OC)OC → COC1=C(C)CC1OC: 34, +4
BOC(=C)C(O)=C=C → BOC1=C(O)C(=C)C1: 35, -9
C=C1CCC(N=N)=CO1 → C=C1CCC2=NNC2O1: 37, +17
C=C/N=C(\CN)ON → NCC1(ON)CC=N1: 40, +11
C/C(=C\C=C\F)CNCF → C[C@@]1(CNCF)C=C[C@H]1F: 43, +9
C=C1C(=C=S)CN1O → ON1CC2=C1CC2=S: 53, +37
C=CC1=C(Cl)C(O)CSC1 → O[C@@H]1CSCC2=CC[C@]21Cl: 55, +6
OC/C=C/c1cccs1 → OC[C@@H]1C=C2SC=C[C@H]21: 58, +40
OC/C=C/c1ccncc1 → OC[C@@H]1C=C2C=CN=C[C@H]21: 61, +44